Calculated reactions and barriers (gas phase, electronic energies; relative to separate molecules; products in contact; from a machine-learned potential, ±0.8 kcal/mol)

reactant: FCCC1=[CH:3][NH:4]1.OC1C[CH:1]=[N:2]O1
product: O[C@@H]1C[CH2:1][N:2]([C@H:3]2C(CCF)=[N:4]2)O1
bonds: broken N4–H5; formed C1–H5, N2–C3
barrier: 21.6 kcal/mol
reaction energy: -44.9 kcal/mol

reactant: FCCC1=C[NH:2]1.OC1ON=C[CH2:1]1
product: FCCC1=C[NH2+:2]1.OC1O[N-]C=[CH:1]1
bonds: broken C1–H3; formed H3–N2
barrier: 33.0 kcal/mol
reaction energy: 27.3 kcal/mol